Lowest calculated barriers found (electronic energies, gas phase; products apart; closed-shell steps only; machine-learned potential, ±0.6 kcal/mol)

Start: CC1(N)CCC(O)=CO1

| product | barrier (kcal/mol) | reaction energy (kcal/mol) | kind |
|---|---|---|---|
| CC(=N)CCC(O)C=O | 41.8 | 3.5 |  |
| CC(=N)CC/C(O)=C\O | 48.7 | 8.5 |  |
| C=C(C)N.C=C(O)C=O | 49.6 | 22.8 | retro-[4+2] cycloaddition |
| C=C(N)CCC(O)C=O | 53.6 | 8.6 |  |
| CC1(N)CCC(=O)CO1 | 63.8 | -6.9 | [1,3] hydrogen shift |

Start: CC(NN)N(C)CO

| product | barrier (kcal/mol) | reaction energy (kcal/mol) | kind |
|---|---|---|---|
| C=O.CNC(C)NN | 42.7 | 21.7 | loss of formaldehyde |
| C.CN(/C=N/N)CO | 87.8 | 5.1 | loss of methane |
| C/C=N/C.NNCO | 91.8 | 15.2 |  |

Start: C1=C2COC2N1

| product | barrier (kcal/mol) | reaction energy (kcal/mol) | kind |
|---|---|---|---|
| N=CC1=COC1 | 12.2 | -42.0 | ring opening |
| C#CC=N.C=O | 58.5 | -17.6 | loss of formaldehyde |